[R]CC(=O)F with methyl vinyl ether (addition): computed barriers for 7 substituents R (gas phase, no zero-point energy; relative to separate molecules; lowest routes found; from a machine-learned potential, ±0.7 kcal/mol)

R = fluoromethyl: C=COC.O=C(F)CCF → COC(C)O/C(F)=C\CF

barrier relative to R = H, reaction energy (kcal/mol)
R = hydroxy, -4, 4
R = fluoromethyl, -4, 3
R = methoxy, -2, 5
R = amino, -1, 3
R = tert-butyl, -1, 7
R = acetoxy, 0, 7
R = H, 0, 6
(R = H: 41 kcal/mol)